Calculated start, saddle point and product (gas phase, electronic energies; ±0.03 eV)

C[C@H]1CS[C@@](N)(C(N)N)O1 → CC(CS)OC(=N)C(N)N

23
reactant, positions in Å
C 2.01 -2.19 0.40
C 1.59 -0.75 0.55
C 1.87 0.11 -0.67
S 0.82 1.56 -0.38
C -0.42 0.52 0.57
N -0.76 1.09 1.84
C -1.70 0.34 -0.25
N -2.41 1.61 -0.28
N -1.38 -0.26 -1.53
O 0.18 -0.74 0.74
H 3.09 -2.24 0.23
H 1.77 -2.75 1.30
H 1.50 -2.64 -0.45
H 2.08 -0.30 1.42
H 2.91 0.42 -0.72
H 1.57 -0.41 -1.58
H 0.06 1.43 2.32
H -1.42 1.85 1.70
H -2.31 -0.37 0.31
H -3.36 1.47 -0.61
H -1.96 2.23 -0.94
H -2.23 -0.54 -2.01
H -0.91 0.42 -2.12

23
transition state, 1.38 eV above the reactant
C 2.17 -1.96 0.40
C 1.64 -0.55 0.40
C 2.24 0.35 -0.67
S 1.45 1.97 -0.80
C -0.64 0.19 0.51
N -0.38 1.13 1.39
C -2.05 0.03 -0.03
N -2.73 1.31 0.17
N -1.96 -0.51 -1.36
O 0.20 -0.68 0.11
H 3.25 -1.93 0.58
H 1.70 -2.56 1.18
H 2.00 -2.43 -0.56
H 1.73 -0.09 1.38
H 3.30 0.45 -0.41
H 2.20 -0.18 -1.62
H 0.54 1.59 1.23
H -1.17 1.75 1.52
H -2.56 -0.70 0.60
H -3.72 1.20 0.06
H -2.41 1.97 -0.53
H -2.87 -0.55 -1.79
H -1.35 0.06 -1.94

23
product, +0.37 eV relative to the reactant
C 2.08 -1.95 0.69
C 1.54 -0.56 0.42
C 2.30 0.11 -0.71
S 1.61 1.70 -1.27
C -0.73 0.13 0.59
N -0.46 0.89 1.57
C -2.08 0.02 -0.11
N -2.93 1.10 0.39
N -1.87 -0.07 -1.54
O 0.17 -0.70 0.03
H 3.14 -1.90 0.92
H 1.56 -2.40 1.53
H 1.94 -2.58 -0.19
H 1.58 0.05 1.32
H 3.34 0.25 -0.41
H 2.28 -0.52 -1.60
H 1.51 2.25 -0.05
H -1.31 1.38 1.82
H -2.54 -0.91 0.22
H -3.90 0.90 0.19
H -2.70 1.96 -0.09
H -2.73 0.09 -2.03
H -1.19 0.62 -1.85

Bond lengths, start to saddle to product (Å; atoms in order): S4–C5 1.88, 3.04, 3.37; N6–H17 1.01, 1.04, 2.89; S4–H17 2.81, 2.26, 1.34


C=C[C@]1(S)C(=O)C(=O)[C@]1(F)Cl → C=CC(=S)C(F)(Cl)C(=O)C=O

15
reactant, positions in Å
C -1.10 0.38 2.15
C -0.30 0.60 1.10
C -0.30 -0.21 -0.16
S -1.87 -1.03 -0.43
C 0.98 -1.11 -0.15
O 1.26 -2.15 0.34
C 1.71 -0.09 -1.09
O 2.82 0.17 -1.40
C 0.31 0.56 -1.38
F -0.14 0.05 -2.55
Cl 0.23 2.30 -1.43
H -1.01 0.99 3.03
H -1.83 -0.41 2.15
H 0.43 1.40 1.15
H -1.44 -1.85 -1.40

15
transition state, 1.97 eV above the reactant
C -1.21 0.58 2.23
C -0.61 0.96 1.08
C -0.67 0.24 -0.16
S -1.56 -1.21 -0.36
C 1.06 -1.77 -0.61
O 1.56 -2.55 0.11
C 1.39 -0.39 -1.11
O 2.55 -0.17 -1.39
C 0.21 0.56 -1.33
F -0.40 0.29 -2.52
Cl 0.80 2.21 -1.38
H -1.09 1.18 3.12
H -1.80 -0.32 2.29
H -0.03 1.87 1.05
H -0.47 -1.88 -1.05

15
product, -0.09 eV relative to the reactant
C -1.31 0.91 2.29
C -0.55 0.85 1.18
C -0.97 0.18 -0.05
S -2.32 -0.72 -0.24
C 1.39 -1.88 -1.15
O 2.44 -2.46 -1.18
C 1.34 -0.37 -0.84
O 2.26 0.19 -0.30
C 0.02 0.32 -1.20
F -0.44 -0.28 -2.33
Cl 0.28 2.03 -1.54
H -0.95 1.42 3.17
H -2.29 0.45 2.32
H 0.42 1.33 1.17
H 0.43 -2.38 -1.34

Changing bonds at start, saddle and product (Å; atoms numbered as listed): C3–C5 1.57, 2.69, 3.32; S4–H15 1.34, 1.46, 3.39; C5–H15 2.82, 1.60, 1.10